Calculated start, saddle point and product (gas phase, no zero-point energy; ±3 kJ/mol)

C#CC1(OCO)CS1 → C=C=C1CS1.O=CO (loss of formic acid)

14
reactant, positions in Å
C 0.844 0.096 2.607
C 0.331 -0.172 1.550
C -0.246 -0.496 0.266
O 0.626 -0.461 -0.799
C 0.982 0.851 -1.228
O 0.195 1.267 -2.291
C -1.300 -1.521 0.171
S -1.958 0.166 0.001
H 1.288 0.330 3.543
H 2.002 0.792 -1.591
H 0.916 1.527 -0.372
H -0.723 1.249 -2.000
H -1.593 -2.030 1.078
H -1.293 -2.105 -0.738

14
transition state, 196 kJ/mol above the reactant
C 1.010 0.612 1.569
C -0.017 -0.165 1.516
C -0.595 -0.615 0.312
O 0.414 -0.420 -0.914
C 1.033 0.709 -1.000
O 0.340 1.831 -1.285
C -1.386 -1.804 0.004
S -2.305 -0.234 -0.155
H 1.552 1.117 2.351
H 2.038 0.687 -1.397
H 1.444 0.865 0.463
H -0.599 1.633 -1.171
H -1.692 -2.423 0.834
H -1.164 -2.299 -0.930

14
product, -53 kJ/mol relative to the reactant
C 1.111 0.699 2.632
C 0.203 0.199 1.831
C -0.692 -0.288 1.041
O 0.653 -0.867 -2.231
C 0.751 0.273 -2.600
O -0.022 1.281 -2.211
C -1.208 -1.430 0.307
S -2.104 0.171 0.090
H 0.961 0.715 3.704
H 1.501 0.621 -3.314
H 2.034 1.105 2.241
H -0.683 0.939 -1.575
H -1.773 -2.173 0.853
H -0.663 -1.752 -0.570

Bond lengths, start to saddle to product (Å; atoms in order): C3-O4 1.38, 1.60, 3.58; C5-H11 1.09, 1.53, 5.08; C1-H11 3.31, 1.22, 1.08


COCOCC(CN)OC → C=O.COCC(CN)OC (loss of formaldehyde)

25
reactant, positions in Å
C 0.849 -0.131 -3.874
O 0.791 0.351 -2.551
C -0.512 0.250 -2.035
O -0.533 0.697 -0.730
C 0.158 -0.170 0.163
C 0.057 0.424 1.557
C -1.384 0.695 1.960
N -2.264 -0.430 1.646
O 0.632 -0.467 2.494
C 2.041 -0.409 2.531
H 0.198 0.448 -4.535
H 0.558 -1.184 -3.927
H 1.877 -0.028 -4.208
H -1.195 0.889 -2.601
H -0.845 -0.799 -2.097
H 1.198 -0.269 -0.147
H -0.312 -1.157 0.170
H 0.599 1.379 1.582
H -1.697 1.627 1.484
H -1.386 0.850 3.038
H -2.591 -0.351 0.692
H -3.082 -0.408 2.237
H 2.364 -1.074 3.326
H 2.495 -0.737 1.593
H 2.385 0.606 2.750

25
transition state, 302 kJ/mol above the reactant
C 0.826 -0.495 -2.890
O 0.303 0.365 -1.887
C -1.149 0.662 -1.980
O -1.511 0.792 -0.725
C 0.103 -0.457 -0.083
C 0.156 0.354 1.176
C -1.178 0.523 1.898
N -2.066 -0.616 1.688
O 1.044 -0.384 2.026
C 2.390 0.019 1.902
H 0.753 -0.015 -3.864
H 0.285 -1.443 -2.908
H 1.874 -0.669 -2.660
H -1.224 1.576 -2.586
H -1.583 -0.196 -2.531
H 1.089 -0.814 -0.358
H -0.666 -1.211 -0.138
H 0.581 1.339 0.965
H -1.621 1.464 1.573
H -0.938 0.597 2.959
H -2.599 -0.441 0.846
H -2.716 -0.699 2.455
H 2.977 -0.628 2.547
H 2.758 -0.079 0.876
H 2.517 1.058 2.217

25
product, +29 kJ/mol relative to the reactant
C 0.601 0.118 -2.664
O 0.448 0.618 -1.356
C -2.669 0.694 -1.612
O -3.382 1.278 -0.830
C 0.788 -0.358 -0.391
C 0.663 0.268 0.988
C -0.754 0.710 1.295
N -1.681 -0.410 1.186
O 1.036 -0.677 1.979
C 2.429 -0.780 2.168
H 0.334 0.915 -3.352
H -0.053 -0.745 -2.837
H 1.633 -0.189 -2.852
H -2.487 1.092 -2.622
H -2.172 -0.245 -1.338
H 1.814 -0.703 -0.561
H 0.114 -1.217 -0.456
H 1.321 1.143 1.044
H -1.040 1.468 0.568
H -0.746 1.180 2.284
H -2.632 -0.070 1.213
H -1.550 -1.042 1.965
H 2.590 -1.476 2.986
H 2.939 -1.159 1.279
H 2.860 0.190 2.432

Bond lengths, start to saddle to product (Å; atoms in order): O2-C3 1.41, 1.48, 3.13; O4-C5 1.42, 2.14, 4.50; O2-C5 2.83, 1.99, 1.41